Calculated reactions (gas phase, electronic energies; ±0.7 kcal/mol)

**NC(S)c1ccccc1**
- [NH3+]C([S-])c1ccccc1: barrier 31.4 kcal/mol  ([1,3] hydrogen shift)
- N=Cc1ccccc1.S: barrier 38.0 kcal/mol  (loss of hydrogen sulfide)
- N[C@@H]1S[C@@]12C=CC=CC2: barrier 61.1 kcal/mol
- NC=S.c1ccccc1: barrier 71.4 kcal/mol